Lowest calculated barriers found (electronic energies, gas phase; reactants and products apart; closed-shell steps only; from a machine-learned potential)

Reactions of C#C.c1cc[nH]c1

| product | barrier (kcal/mol) | reaction energy (kcal/mol) |
|---|---|---|
| C1=C[C@H]2C=C[C@@H]1N2 | 31.1 ± 0.5 | -5.3 ± 0.5 |
| C=CC1C=CN=C1 | 52.3 ± 0.5 | -20.9 ± 0.5 |
| C#CC1C=CCN1 | 53.1 ± 0.5 | 3.9 ± 0.5 |
| C=Cn1cccc1 | 55.3 ± 0.5 | -37.0 ± 0.5 |

---

Reactions of COC(=O)C(=O)CCC=O

| product | barrier (kcal/mol) | reaction energy (kcal/mol) |
|---|---|---|
| COC(=O)C1=CCC(O)O1 | 45.4 ± 0.4 | 1.3 ± 0.4 |
| COC(=O)C1(O)CC=CO1 | 46.1 ± 0.5 | 1.5 ± 0.4 |
| COC1OC(=O)CCC1=O | 62.9 ± 0.4 | -3.0 ± 0.4 |
| COC(=O)C(=O)C/C=C/O | 72.4 ± 0.4 | 10.0 ± 0.4 |
| COC(=O)/C(O)=C/CC=O | 76.2 ± 0.4 | 1.9 ± 0.4 |
| CO[C@@]1(O)O[C@@]12CCC2=O | 80.3 ± 0.4 | 38.4 ± 0.4 |
| C=CC=O.COC(=O)C=O | 80.8 ± 0.4 | 30.6 ± 0.4 |

---

Reactions of O=C(O)C(=O)CCC(=O)C1CC1

| product | barrier (kcal/mol) | reaction energy (kcal/mol) |
|---|---|---|
| C/C=C/C(=O)CCC(=O)C(=O)O | 63.9 ± 2.1 | -7.5 ± 0.5 |
| C=C/C=C(\O)CCC(=O)C(=O)O | 68.3 ± 2.1 | 2.3 ± 0.5 |
| O=C=O.O=CCCC(=O)C1CC1 | 78.1 ± 0.5 | -8.1 ± 0.5 |
| C1CC1.O=C=CCC(=O)C(=O)O | 88.5 ± 0.5 | 35.5 ± 0.5 |

---

Reactions of C=C(F)/N=C\F.CC(=O)N1C=N1

| product | barrier (kcal/mol) | reaction energy (kcal/mol) |
|---|---|---|
| CC(=O)N1[C@@H]2CC(F)=N[C@H](F)N21 | 19.1 ± 0.8 | -62.9 ± 0.8 |
| C=C(F)NC(F)OC(=C)N1C=N1 | 37.4 ± 0.8 | 0.4 ± 0.8 |

---

Reactions of C/C(F)=C(\O)C(=N)C=N

| product | barrier (kcal/mol) | reaction energy (kcal/mol) |
|---|---|---|
| C[C@@]1(F)C(=O)C(=N)[C@H]1N | 41.9 ± 0.7 | 3.3 ± 0.6 |
| C=C(F)/C(O)=C(\N)C=N | 66.9 ± 0.7 | -1.5 ± 0.6 |
| C=C=C(O)C(=N)C=N.F | 86.5 ± 0.6 | 25.6 ± 0.6 |

---

Reactions of N=C/C(O)=C/S.O=C(Cl)N1CN1

| product | barrier (kcal/mol) | reaction energy (kcal/mol) |
|---|---|---|
| N=C[C@@](O)(C=S)[C@@](O)(Cl)N1CN1 | 31.6 ± 0.8 | -3.0 ± 0.8 |
| OC(/C=N\C(O)(Cl)N1CN1)=C\S | 41.0 ± 0.8 | -3.9 ± 0.8 |

---

Reactions of C#CCCO.NO

| product | barrier (kcal/mol) | reaction energy (kcal/mol) |
|---|---|---|
| C=C(CCO)ON | 46.5 ± 0.5 | -32.6 ± 0.5 |
| NO/C=C/CCO | 52.8 ± 0.5 | -29.2 ± 0.5 |

---

Reactions of C#CCOC.C=CN(C)C

| product | barrier (kcal/mol) | reaction energy (kcal/mol) |
|---|---|---|
| COC=C=CCCN(C)C | 29.8 ± 0.7 | -23.5 ± 0.7 |